Calculated relative energies of isomers, kJ/mol (gas phase, no zero-point energy; best shapes found)

C=CC(OC(=O)CP(C)C)C(C)=O  0
CP(C)CC(=O)O/C=C\CCC=O  17 ± 4
C=CC(CC=O)OC(=O)CP(C)C  29 ± 4
C=C/C(=C\CO)OC(=O)CP(C)C  59 ± 4
C=C[C@@H](OC(=O)CP(C)C)[C@H]1CO1  111 ± 4
CP(C)CC(=O)OC/C=C/C1CO1  113 ± 4

C=C/C=C(\CC#N)C(=O)O  0
C=C(/C=C/CC#N)C(=O)O  4 ± 3
N#CCC1C=C(C(=O)O)C1  41 ± 3
CC1(/C=C/CC#N)OC1=O  119 ± 3

NPC=C=CO  0
C#CC(O)PN  22 ± 2
C=C1OC1PN  30 ± 2

CC(=O)OC1C=CCCC1  0
C=CCC(C=C)OC(C)=O  97 ± 2
C=CC/C=C/COC(C)=O  101 ± 2
C=CCC/C=C/OC(C)=O  101 ± 2
C=CCC1CCOC(=C)O1  169 ± 2
C=CC1CCCOC(=C)O1  172 ± 2

C[C@@H]1OC(=O)C[C@@H]1OC(=O)CO  0
O=C1CC(OC(=O)CO)CCO1  20 ± 2
C=CC(CC(=O)O)OC(=O)CO  43 ± 2
O=C(CO)OC1=CCC(O)(O)C1  80 ± 2
C[C@@H]1OC(O)=C[C@@H]1OC(=O)CO  91 ± 2
C=CC(O)CC(=O)OC(=O)CO  99 ± 2

C=CCOC(=O)CCC(=O)O  0
O=C(O)CCC1(O)CC=CO1  12 ± 2
C=CCOC1(O)CCC(=O)O1  51 ± 2
C=CCOC(=O)CC=C(O)O  93 ± 2
C=CCO/C(O)=C/CC(=O)O  110 ± 2
C=CCOC1=CCC(O)(O)O1  151 ± 2